Isomers by computed energy, kcal/mol (gas phase, electronic energies; best shapes found)

C=C(C)C(=C=N)C#C/N=N/C  0.0
C=C(C)C1=C=C=NN(C)C1=N  11.2 ± 0.8
C=C(C)C1(C#C/N=N/C)C=N1  21.8 ± 0.8

NCC(=O)C#CCC=O  0.0
C=COC#CC(=O)CN  23.9 ± 0.7
NCC1=C=C2OC2CO1  67.9 ± 0.7

C=C1OCCC1(C)Br  0.0
CC1=C(CBr)OCC1  1.6 ± 0.6
C=C1OC[C@H](Br)[C@@H]1C  2.2 ± 0.6

O=C=NN(S)N=O  0.0
O=NC(=O)/N=N/S  10.7 ± 2.1
O=C1N2ON1N2S  84.1 ± 0.5

CC#CC(C)C(C)=C=O  0.0
C/C=C1\C(C)=[C-][O+]=C1C  31.1 ± 0.5
CC#COC(C)=C=CC  37.5 ± 0.4

C/P=C1\OCC(/C=N\O)C1=O  0.0
C/P=C1/OCC(/C=N\O)C1=O  1.9 ± 0.8
CP[C@]12OC[C@H](C=NO1)C2=O  4.6 ± 0.8
C/P=C1/ON=CC(CO)C1=O  5.5 ± 0.8
CPC12OCC(=C1O)C=NO2  57.7 ± 0.8

N/N=C1\CN=N\C1=N\N  0.0
N/N=C1\C=NN=C1NN  0.5 ± 0.6
N=NC1=NNC/C1=N\N  10.4 ± 0.6
N=NC1=C(NN)CN=N1  10.9 ± 0.6

CN1CC=C(O)CC1=O  0.0
CC(=O)N(C)CC=C=O  15.3 ± 0.6
C=C(O)C1CN(C)C1=O  19.6 ± 0.6
C[NH+]1CC=C(O)C=C1[O-]  31.2 ± 0.6
C[N+]1=C(O)CC([O-])=CC1  42.4 ± 0.6

CC1([SiH2]F)CCBS1  0.0
CC1([SiH2]SBF)CC1  13.0 ± 0.6
CC1(F)CCBS[SiH2]1  30.0 ± 0.6
BS[SiH2]C(C)(F)C=C  60.2 ± 0.6

FC(F)C1CC[CH+]CC1  0.0
FC(F)C1C[CH+]CCC1  0.3 ± 0.6
FC(F)C1[CH+]CCCC1  4.2 ± 0.6